Addition, calculated (gas phase, electronic energies; relative to separate molecules; closed-shell steps only)

barrier, reaction energy in kJ/mol
- N#COc1ccccc1.c1ccoc1 → N#COC1=C=C[C@H]([C@@H]2CC=CO2)C=C1: 416 ± 9, 285 ± 4
- C#N.Oc1ccccc1 → N#CC1C=CCC(O)=C1: 232 ± 3, 22 ± 3
- B.N#Cc1ccco1 → BC1CC=C(C#N)O1: 16 ± 2, -55 ± 2
- CBC.N#Cc1ccco1 → CB(C)N=C=C1CC=CO1: 173 ± 3, -42 ± 3
- C1=CCC=C1.N#CC1CCC1 → N#C[C@H]1CC[C@H]1[C@@H]1C=CCC1: 240 ± 3, -85 ± 3
- C#N.CCC#N → CC(C#N)C=N: 381 ± 2, -28 ± 2
- CS.N#Cc1ccc(N)cc1 → CSC1CC(N)=CC=C1C#N: 234 ± 3, 29 ± 3
- N#CCN.Nc1ccccc1 → N#CCNC1C=CC(N)=CC1: 326 ± 3, 71 ± 3
- C#CCC#N.C=C/C=C\OC → C#CC=C=NC(C)/C=C\OC: 146 ± 3, 11 ± 3
- C=COC.CCC#N → COCCC(C)C#N: 374 ± 3, -79 ± 2
- C=CN(C)C.N#CCO → CN(C)CCN=C=CO: 221 ± 3, 63 ± 3
- N#CCCO.O=[N+]([O-])O → N=C(CCO)O[N+](=O)[O-]: 84 ± 3, -7 ± 3
- C=COC.N#C[SiH3] → COC(C)[SiH2]C#N: 240 ± 2, -102 ± 2
- N#CC(=O)O.c1c[nH]cn1 → OC(O)=C=Nc1c[nH]cn1: 344 ± 3, 135 ± 3
- Cl.N#CCC#N → N#CCC(=N)Cl: 169 ± 2, -32 ± 2